Computed reactions and barriers (gas phase, electronic energies; reactants and products apart; closed-shell steps only; ±3 kJ/mol)

C[C@@H]1CN[C@H:1]([SiH3:2])[CH2:3][O:4]1>>CC(CN[CH:1]=[CH2:3])[O:4][SiH3:2]
broken C1–Si2, C3–O4; formed Si2–O4
Ea = 211 kJ/mol, ΔE = -82 kJ/mol

[SiH3][C@@H]1C[O:3][C@H:2]([CH3:1])CN1>>[SiH3]C(C[OH:3])NC[CH:2]=[CH2:1]
broken C1–H4, C2–O3; formed O3–H4
Ea = 300 kJ/mol, ΔE = +65 kJ/mol

C[C@@H]1C[NH:1][C@H:2]([SiH3:3])CO1>>CC1C[NH:1][SiH2:3][CH2:2]CO1
broken N1–C2, Si3–H4; formed N1–Si3, C2–H4
Ea = 311 kJ/mol, ΔE = -117 kJ/mol

C[C@@H]1CN[C@H:1]([SiH3])[CH2:2][O:3]1>>CC(CN[C:1]([SiH3])=[CH2:2])[OH:3]
broken C1–H4, C2–O3; formed O3–H4
Ea = 328 kJ/mol, ΔE = +10 kJ/mol

C[C@@H:1]1[CH2:2]N[C@H]([SiH3])C[O:3]1>>C/[CH:1]=[CH:2]/NC([SiH3])C[OH:3]
broken C1–O3, C2–H4; formed O3–H4
Ea = 339 kJ/mol, ΔE = +37 kJ/mol

---

C=[C:1]([NH2:2])[C:3](C)(F)C#[C:4]C>>C=[C:1]=[NH:2].C[C:3](F)=C=[CH:4]C
broken C1–C3, N2–H5; formed C4–H5
Ea = 284 kJ/mol, ΔE = +138 kJ/mol

C[C:3](F)(C#[C:4]C)[C:2](N)=[CH2:1]>>C[C:3](F)=C=[CH:4]C.N[C:2]#[CH:1]
broken C1–H5, C2–C3; formed C4–H5
Ea = 324 kJ/mol, ΔE = +197 kJ/mol

---

N=NC1[B-]23CC[N+:1]12[CH:2]3N>>N=NC1[B-]2([CH:2]=[NH2+])CC[N:1]12
broken N1–C2
Ea = 36 kJ/mol, ΔE = -9 kJ/mol

NC1[B-:2]23CC[N+:3]12C3N=[NH:1]>>NC1[BH-:2]2CC[N:3]1C2[N+]#[N:1]
broken N1–H4, B2–N3; formed B2–H4
Ea = 146 kJ/mol, ΔE = -2 kJ/mol

NC1[B-]23CC[N+]12[CH:3]3[N:2]=[NH:1]>>NC1[B-]23CC[N+]12[CH2:3]3.[N:1]#[N:2]
broken N1–H4, N2–C3; formed C3–H4
Ea = 244 kJ/mol, ΔE = -217 kJ/mol

N=NC1[B-:1]23CC[N+:2]12[CH:3]3[NH2:4]>>N=NC1[B:1]([CH:3]=[NH:4])CC[NH:2]1
broken B1–N2, N2–C3, N4–H5; formed N2–H5
Ea = 291 kJ/mol, ΔE = -66 kJ/mol

---

CC=[C:1]=O.C[S+](C)[CH2-:2]>>C/C=[C:1](/[O-])[CH2:2][S+](C)C
formed C1–C2
Ea = -2 kJ/mol, ΔE = -104 kJ/mol

C[CH:1]=[C:2]=O.[CH2-][S+:3](C)[CH3:4]>>[CH2-][S+:3](C)[CH:1](C)[C:2](=O)[CH3:4]
broken S3–C4; formed C1–S3, C2–C4
Ea = 145 kJ/mol, ΔE = -135 kJ/mol